Isomers by computed energy, eV (gas phase, electronic energies; best shapes found; machine-learned potential, ±0.02 eV)

| isomer | energy |
|---|---|
| C=C(/C=C/C#CC)CP | 0.00 |
| C=C1CPC1C=C=CC | 0.05 |
| C#CCP/C=C/C=C/C | 0.06 |
| C#CC(C)CC1=CPC1 | 0.15 |

---

| isomer | energy |
|---|---|
| CC/N=C/C(F)=S | 0.00 |
| CC/N=C(/F)C=S | 0.07 |
| C/C=N/C(F)C=S | 0.08 |
| CC/N=C1\SC1F | 0.38 |
| CCN1C(=S)C1F | 0.72 |

---

| isomer | energy |
|---|---|
| CC[C@@]1(N)C(Br)=C[C@@H](F)[C@@H]1C | 0.00 |
| CC[C@@]12N[C@]1(Br)C[C@@H](F)[C@@H]2C | 0.38 |
| CCC(=N)/C(Br)=C\C(F)CC | 0.54 |
| CC[C@]12N[C@H]([C@@H](F)[C@@H]1C)[C@@H]2Br | 0.66 |
| C/C=C(/N)[C@@H](C)[C@H](F)/C=C/Br | 0.76 |
| CC[C@@]1([NH3+])C(Br)=C[C-](F)[C@@H]1C | 2.41 |

---

| isomer | energy |
|---|---|
| C=[N+]([BH2-]Br)C1(C)CC1 | 0.00 |
| BC/N=C(\C)CCBr | 1.10 |
| BCC1(N(C)Br)CC1 | 2.47 |
| BCN(Br)C1(C)CC1 | 2.48 |

---

| isomer | energy |
|---|---|
| C=C(CC)P(C)F | 0.00 |
| CCC1(F)CP1C | 1.09 |
| CCC(F)/C=P/C | 1.14 |
| C=PCC(F)CC | 1.19 |
| C=PC(C)(F)CC | 1.20 |

---

| isomer | energy |
|---|---|
| F[C@@H]1C[C@H]2S[C@@H]12 | 0.00 |
| FC1C=C(S)C1 | 0.01 |
| FC1CC=C1S | 0.05 |
| FC1=CC(S)C1 | 0.12 |
| F[C@@H]1C=C[C@H]1S | 0.17 |

---

| isomer | energy |
|---|---|
| C=CCC(C)(Cl)C(=O)SC=C | 0.00 |
| C=CSC(=O)C(C)(Cl)/C=C\C | 0.09 |
| C=CCO/C(SC=C)=C(/C)Cl | 1.28 |
| C=CCO/C(SC=C)=C(\C)Cl | 1.30 |

---

| isomer | energy |
|---|---|
| C=CC(=C=N)[Si](N)(O)CO | 0.00 |
| CC#CC(=N)[Si](N)(O)CO | 0.48 |
| C=C=C=C(N)[Si](N)(O)CO | 0.81 |
| CC#CC(=[NH2+])[Si](N)([O-])CO | 1.38 |

---

| isomer | energy |
|---|---|
| CC(=O)/C=C/C(C)Br | 0.00 |
| C=C(O)/C=C/C(C)Br | 0.42 |
| C/C(O)=C/[C@@H]1C[C@H]1Br | 0.86 |
| C/C(O)=C/[C@@H]1C[C@@H]1Br | 0.90 |
| CC1=C[C@@H]([C@@H](C)Br)O1 | 1.02 |
| CC(O)=C=CC(C)Br | 1.11 |

---

| isomer | energy |
|---|---|
| O=CC1OCCCC1=S | 0.00 |
| C=C1SCCOC1C=O | 0.15 |
| C=C1S[C@@H]2OCCO[C@H]12 | 0.68 |
| C=CO[C@H]1SC(=C)[C@H]1O | 0.98 |
| C=CO[C@@H]1C(=C)S[C@@H]1O | 0.99 |
| C=C([S-])C1C=[O+]CCO1 | 2.59 |